Computed reactions, easiest found (electronic energies, gas phase)

reactant: CSC1=CCBO1
product: C/[S+]=C1/C=C[BH2-]O1
barrier: 111 ± 2 kJ/mol
reaction energy: 68 ± 2 kJ/mol

reactant: FC1(F)CC1=C=S
product: FC(F)=C1CC1=S
barrier: 187 ± 2 kJ/mol
reaction energy: 23 ± 2 kJ/mol

reactant: FC1(F)CC1=C=S
product: FCC(F)=C=C=S
barrier: 260 ± 9 kJ/mol
reaction energy: -23 ± 2 kJ/mol

reactant: FC1(F)CC1=C=S
product: FC1(F)CC#CS1
barrier: 268 ± 3 kJ/mol
reaction energy: 124 ± 2 kJ/mol

reactant: FC1(F)CC1=C=S
product: FC1(F)C#CSC1
barrier: 270 ± 3 kJ/mol
reaction energy: 140 ± 2 kJ/mol

reactant: FC1(F)CC1=C=S
product: FC(=S)C1=C(F)C1
barrier: 305 ± 2 kJ/mol
reaction energy: 56 ± 2 kJ/mol